Easiest reactions found, calculated (gas phase, no zero-point energy; products apart; from a machine-learned potential)

product, barrier, reaction energy (kJ/mol)

CO/C=C(\C)S
COCC(C)=S	224 ± 2	-8 ± 2
CC(C)(S)C=O	304 ± 2	-94 ± 2
C.COC=C=S	321 ± 2	+116 ± 2
CC#COC.S	382 ± 9	+168 ± 2